Easiest reactions found, calculated (gas phase, no zero-point energy; products apart; machine-learned potential, ±0.6 kcal/mol)

C[C@](O)(Cl)[C@@H]1C=CCC1

| product | barrier (kcal/mol) | reaction energy (kcal/mol) | kind |
|---|---|---|---|
| CC(=O)C1C=CCC1.Cl | 32.3 | 8.8 | loss of hydrogen chloride |
| C1=CCCC1.CC(=O)Cl | 48.7 | 9.8 |  |
| C[C@@]1(Cl)O[C@@H]2CC[C@H]1C2 | 75.7 | -4.0 |  |
| C=C(Cl)C1C=CCC1.O | 75.7 | 19.1 | loss of water |
| C/C(Cl)=C1/C=CCC1.O | 77.0 | 11.4 | loss of water |
| C1=CCC=C1.CC(O)Cl | 79.2 | 22.5 |  |


CSC(=O)C1=CCC1

| product | barrier (kcal/mol) | reaction energy (kcal/mol) | kind |
|---|---|---|---|
| C=CC(=C)C(=O)SC | 34.6 | -7.3 | ring opening |


CNCC1=CCN1

| product | barrier (kcal/mol) | reaction energy (kcal/mol) | kind |
|---|---|---|---|
| C=CC(=N)CNC | 29.2 | -20.8 | ring opening |
| C=C1CCN1.C=N | 54.7 | 9.8 |  |
| C=C1C=CN1.CN | 69.2 | 18.8 | loss of methylamine |
| CN/C=C1/[CH-]C[NH2+]1 | 83.0 | 46.5 | [1,3] hydrogen shift |


CCC1=COCSC1

| product | barrier (kcal/mol) | reaction energy (kcal/mol) | kind |
|---|---|---|---|
| C=C(C=O)CC.C=S | 38.9 | 26.4 | retro-[4+2] cycloaddition |